Lowest calculated barriers found (gas phase, electronic energies; products apart; machine-learned potential, ±0.6 kcal/mol)

CC[SiH2]C(C)SCN

| product | barrier (kcal/mol) | reaction energy (kcal/mol) |
|---|---|---|
| CC[Si@H]1NCS[C@@H]1C.[H][H] | 46.9 | -2.7 |
| C=N.CC[SiH2]C(C)S | 51.1 | 22.2 |
| CC[SiH2]C(C)=S.CN | 55.9 | 21.9 |
| C=C[SiH2]CC.NCS | 71.8 | 23.9 |
| C=CSCN.CC[SiH3] | 90.5 | 30.9 |
| CC[SiH2]C(C)CSN | 98.5 | 6.2 |